Loss of formaldehyde: 10 computed examples (gas phase, electronic energies; products apart; closed-shell steps only; ±0.6 kcal/mol)

barrier, reaction energy in kcal/mol
CONC1=C(C#N)OCO1 | C=O.N#CC1OCOC1=N | 27.2 | -32.7
CCC(O)(F)N(C)CO | C=O.CCC(O)(F)NC | 44.6 | +17.4
C=CC(C)(N=C)OC | C=C/C(C)=N\C.C=O | 45.9 | +8.9
C=CC(C)(N=C)OC | C=N/C(C)=C\C.C=O | 46.1 | +8.3
C/C(=N/C#N)OCCl | C/C(Cl)=N/C#N.C=O | 54.2 | +18.2
N#C/N=C(/C#N)CO | C=O.N#CN=C=C=N | 62.0 | +65.0
COC(=S)C(=S)C(C)N | C=O.CC(N)C(S)=C=S | 62.8 | +29.8
COC(Br)C#N | C=O.N=C=CBr | 68.1 | +35.9
CN(C)CC(O)(CO)C(=O)F | C=O.CN(C)CC(O)C(=O)F | 93.5 | +23.2
CCCC(F)(CO)C(=O)CN | C=O.CCCC(F)C(=O)CN | 105.2 | +22.2